Computed activation energies (gas phase, electronic energies; relative to the pair in contact; closed-shell steps only; from a machine-learned potential, ±0.7 kcal/mol)

reaction, barrier (kcal/mol)
C=[O+]C.O=C(Cl)CCCO -> C/[O+]=C(\Cl)CCCO.C=O | 50.8
C=CCCC(=O)Cl.C=[O+]C -> C=CCC/C(Cl)=[O+]/C.C=O | 50.0
C=CCCC(=O)Cl.C=[O+]C -> C=CCCC#[O+].C=O.CCl | 54.9
C=C(C)CC(=O)Cl.C=[O+]C -> C=C(CC(=O)Cl)C[O+](C)C | 27.7
C=C(C)CC(=O)Cl.C=[O+]C -> C=C(C)C/C(Cl)=[O+]/C.C=O | 53.1
C=[O+]C.O=C(Cl)CC1CO1 -> C=O.C[O+]1CC1CC(=O)Cl | 18.4
C=[O+]C.O=C(Cl)CC1CO1 -> C=[O+]CO[C@@H](Cl)C[C@@H]1CO1 | 29.0
C=[O+]C.O=C(Cl)CC1CO1 -> C/[O+]=C(/Cl)CC1CO1.C=O | 50.6
C=[O+]C.O=C(Cl)CC1CO1 -> C=O.CCl.[O+]#CCC1CO1 | 57.9
C=[O+]C.O=C(Cl)CC1CO1 -> OC1CCOC/[O+]=C(/Cl)C1 | 78.2
C=[O+]C.O=C(Cl)Cc1ccc(F)cc1 -> C=O.CCl.[O+]#CCc1ccc(F)cc1 | 56.2
C#CCC(=O)Cl.C=[O+]C -> C#CC/C(Cl)=[O+]/C.C=O | 22.2
C#CCC(=O)Cl.C=[O+]C -> C#CCC#[O+].C=O.CCl | 26.6
C=[O+]C.N#CCCC(=O)Cl -> C=O.CCl.N#CCCC#[O+] | 59.1
C=[O+]C.CCCC(=O)Cl -> C=O.CCC/C(Cl)=[O+]/C | 50.4